Reactions found by calculation (gas phase, electronic energies; reactants and products apart; closed-shell steps only; machine-learned potential)

C[C:1](C)(C1=C[PH:3]1)[Br:2] → C[C:1](C)=C1C=[P:3]1.[BrH:2] (loss of hydrogen bromide): broken C1–Br2, P3–H4; formed Br2–H4; barrier 37.2 ± 0.5 kcal/mol; ΔE = 19.1 ± 0.6 kcal/mol

C[C:1](C)(C1=[CH:3]P1)[Br:2] → C[C:1](C)=C1P[CH:3]1[Br:2] ([1,3] shift of a group): broken C1–Br2; formed Br2–C3; barrier 40.9 ± 2.1 kcal/mol; ΔE = -6.1 ± 0.5 kcal/mol

C[C:1](C)([Br:2])[C:3]1=C[PH:4]1 → C[C:1](C)=[C:3]=C[PH:4][Br:2] (rearrangement): broken C1–Br2, C3–P4; formed Br2–P4; barrier 44.0 ± 0.5 kcal/mol; ΔE = -19.6 ± 0.5 kcal/mol

C[C:2](C1=CP1)([CH3:1])[Br:3] → C[C:2](C1=[PH]=C1)=[CH2:1].[BrH:3] (loss of hydrogen bromide): broken C1–H4, C2–Br3; formed Br3–H4; barrier 46.5 ± 0.5 kcal/mol; ΔE = 18.6 ± 0.5 kcal/mol

CC(C)(Br)C1=[CH:1][PH:2]1 → CC(C)(Br)C1=[P:2][CH2:1]1 ([1,3] hydrogen shift): broken P2–H3; formed C1–H3; barrier 72.7 ± 2.1 kcal/mol; ΔE = -7.8 ± 0.5 kcal/mol

C[C:1](C)(Br)[C:2]1=[CH:3][PH:4]1 → C[C:1](C)(Br)[CH:3]=[C:2]=[PH:4] (rearrangement): broken C1–C2, C3–P4; formed C1–C3; barrier 74.6 ± 2.1 kcal/mol; ΔE = -5.7 ± 0.5 kcal/mol

O=[C:2](N=[S:3])[NH2:1] → O=[C:2]=N[S:3][NH2:1] ([1,3] shift of a group): broken N1–C2; formed N1–S3; barrier 37.6 ± 2.0 kcal/mol; ΔE = -14.2 ± 2.0 kcal/mol

O=C([NH2:1])[N:2]=S → [O-]C(=[NH:1])[NH+:2]=S ([1,3] hydrogen shift): broken N1–H3; formed N2–H3; barrier 44.6 ± 2.0 kcal/mol; ΔE = 27.3 ± 2.0 kcal/mol

O=C(N=[S:2])[NH2:1] → [O-]C(N=[SH+:2])=[NH:1] ([1,4] hydrogen shift): broken N1–H3; formed S2–H3; barrier 48.4 ± 2.0 kcal/mol; ΔE = 45.2 ± 2.1 kcal/mol

S=NC([NH2:1])=[O:2] → S=NC(=[NH:1])[OH:2] ([1,3] hydrogen shift): broken N1–H3; formed O2–H3; barrier 49.9 ± 2.0 kcal/mol; ΔE = 14.4 ± 2.0 kcal/mol

C=CC/[O+]=C(/Cc1ccc(F)[cH:2]c1)[OH:1] → C=CCOC(CC1=C[CH2:2]C(F)=C[CH+]1)=[O:1] (rearrangement): broken O1–H3; formed C2–H3; barrier 36.2 ± 1.0 kcal/mol; ΔE = 21.6 ± 1.0 kcal/mol

Fc1ccc([CH2:1]/C(=[O+]/C[CH:3]=[CH2:4])[OH:2])cc1 → Fc1ccc(/[CH:1]=C2/OC[CH2:3][CH2:4][OH+:2]2)cc1 (rearrangement): broken C1–H5; formed O2–C4, C3–H5; barrier 62.2 ± 1.0 kcal/mol; ΔE = 27.2 ± 1.0 kcal/mol

CCO[C@@:1]1([Cl:2])[CH2:3][C@@H:4]1C → CCO[C:1](=[CH2:3])[CH:4](C)[Cl:2] (rearrangement): broken C1–Cl2, C3–C4; formed Cl2–C4; barrier 50.2 ± 0.6 kcal/mol; ΔE = -11.3 ± 0.6 kcal/mol

CCO[C@:1]1([Cl:2])[C@@H](C)[CH2:3]1 → CCO[C:1]1=[CH:3]C1C.[ClH:2] (loss of hydrogen chloride): broken C1–Cl2, C3–H4; formed Cl2–H4; barrier 56.5 ± 0.6 kcal/mol; ΔE = 42.5 ± 0.6 kcal/mol

C[C@H]1C[C@]1(Cl)[O:3][CH2:2][CH3:1] → C[C@H]1C[C@]1(Cl)[OH:3].[CH2:1]=[CH2:2] (loss of ethylene): broken C1–H4, C2–O3; formed O3–H4; barrier 68.7 ± 0.6 kcal/mol; ΔE = 19.4 ± 0.6 kcal/mol

CC[O:1][C@:2]1(Cl)[C@@H](C)[CH2:3]1 → CC1[C:2](Cl)=[CH:3]1.CC[OH:1] (loss of ethanol): broken O1–C2, C3–H4; formed O1–H4; barrier 85.0 ± 0.6 kcal/mol; ΔE = 45.7 ± 0.6 kcal/mol

C[CH2:1][O:2][C:3](=O)C#[C:4]C → C[CH:1]=[O:2].C[CH:4]=C=[C:3]=O (loss of acetaldehyde): broken C1–H5, O2–C3; formed C4–H5; barrier 56.5 ± 0.3 kcal/mol; ΔE = 28.4 ± 0.3 kcal/mol

CCOC(C#C[CH3:1])=[O:2] → CCOC(=C=C=[CH2:1])[OH:2] ([1,5] hydrogen shift): broken C1–H3; formed O2–H3; barrier 63.1 ± 0.3 kcal/mol; ΔE = 31.3 ± 0.3 kcal/mol

CC[O:1][C:2](=O)C#C[CH3:3] → CC[OH:1].O=[C:2]=C=C=[CH2:3] (loss of ethanol): broken O1–C2, C3–H4; formed O1–H4; barrier 76.3 ± 0.3 kcal/mol; ΔE = 44.3 ± 0.3 kcal/mol

CC#[C:5][C:4](=O)[O:3][CH2:2][CH3:1] → CC#[CH:5].O=[C:4]=[O:3].[CH2:1]=[CH2:2] (fragmentation): broken C1–H6, C2–O3, C4–C5; formed C5–H6; barrier 77.1 ± 0.3 kcal/mol; ΔE = 11.3 ± 0.3 kcal/mol

CC#[C:4][C:3](=O)[O:2][CH2:1]C → CC#[C:4][CH2:1]C.O=[C:3]=[O:2] (loss of carbon dioxide): broken C1–O2, C3–C4; formed C1–C4; barrier 81.8 ± 0.4 kcal/mol; ΔE = -18.0 ± 0.3 kcal/mol

C1C[N:4]=[C:3]2CC12.O=C(O)/[CH:2]=N/[CH3:1] → O=C(O)[C@@H:2](N=[CH2:1])[C@@:3]12C[C@@H]1CC[NH:4]2 (addition): broken C1–H5; formed C2–C3, H5–N4; barrier 16.3 ± 0.8 kcal/mol; ΔE = -51.2 ± 0.8 kcal/mol

C=C(N)C1[CH2:1][S:2][NH:3]C=[C:4]1O → C=C(N)[C@H]([CH:1]=[S:2])[C@H:4](O)C=[NH:3] (rearrangement): broken C1–H5, S2–N3; formed C4–H5; barrier 52.5 ± 0.8 kcal/mol; ΔE = 8.4 ± 0.7 kcal/mol

N[C:2](=[CH2:1])[CH:3]1CSN[CH:4]=C1O → N[C:2]#[CH:1].OC1=[CH:3]CSN[CH2:4]1 (fragmentation): broken C1–H5, C2–C3; formed C4–H5; barrier 85.3 ± 0.7 kcal/mol; ΔE = 44.8 ± 0.7 kcal/mol

CCC[NH:1][CH2:2][S:3]C → CCC[N:1]=[CH2:2].C[SH:3] (loss of methanethiol): broken N1–H4, C2–S3; formed S3–H4; barrier 49.3 ± 0.5 kcal/mol; ΔE = 19.4 ± 0.5 kcal/mol

CCCN[CH2:1][S:2][CH3:3] → CCCN[CH3:1].[S:2]=[CH2:3] (fragmentation): broken C1–S2, C3–H4; formed C1–H4; barrier 58.4 ± 0.5 kcal/mol; ΔE = 28.7 ± 0.5 kcal/mol

CSC[NH:3][CH2:2][CH2:1]C → CSC[NH2:3].C[CH:1]=[CH2:2] (loss of propene): broken C1–H4, C2–N3; formed N3–H4; barrier 77.6 ± 0.5 kcal/mol; ΔE = 18.0 ± 0.5 kcal/mol

CCCN[CH2:1][S:2][CH3:3] → CCCN[CH:1]=[S:2].[CH4:3] (loss of methane): broken C1–H4, S2–C3; formed C3–H4; barrier 80.6 ± 2.1 kcal/mol; ΔE = -1.3 ± 0.5 kcal/mol

CC[CH2:1][NH:2][CH2:3][S:4]C → CC[CH2:1][S:4]C.[NH:2]=[CH2:3] (fragmentation): broken C1–N2, C3–S4; formed C1–S4; barrier 89.8 ± 2.1 kcal/mol; ΔE = 17.7 ± 0.5 kcal/mol

CC1CC([CH2:3][CH2:2][CH3:1])=[N:4]C1=C=O → CC1CC(=[CH2:3])[NH:4]C1=C=O.[CH2:1]=[CH2:2] (loss of ethylene): broken C1–H5, C2–C3; formed N4–H5; barrier 62.5 ± 0.8 kcal/mol; ΔE = 39.2 ± 0.8 kcal/mol

CCCC1=NC(=[C:1]=O)C(C)[CH2:2]1 → CCCC1=[CH:2]C(C)C([CH:1]=O)=N1 ([1,5] hydrogen shift): broken C2–H3; formed C1–H3; barrier 69.0 ± 0.8 kcal/mol; ΔE = -6.9 ± 0.8 kcal/mol

CCCC1=[N:1][C:2](=[C:3]=O)C(C)[CH2:4]1 → CCCC1=[CH:4][C@@H](C)[C@@H:2]2[N:1]1[C:3]2=O (rearrangement): broken C4–H5; formed N1–C3, C2–H5; barrier 73.6 ± 0.8 kcal/mol; ΔE = 17.1 ± 0.8 kcal/mol

CCC[C:1]1=N[C:2](=C=O)[CH:3](C)[CH2:4]1 → CCC[C:1]#[N+][C:2]#C[O-].C[CH:3]=[CH2:4] (retro-[3+2] cycloaddition): broken C1–C4, C2–C3; barrier 75.6 ± 0.8 kcal/mol; ΔE = 69.0 ± 0.8 kcal/mol

CCCC1=N[C:1](=C=O)[CH:2](C)[CH2:3]1 → CCC/C(N=[C:1]=C=O)=[CH:3]/[CH2:2]C (rearrangement): broken C1–C2, C3–H4; formed C2–H4; barrier 96.5 ± 0.8 kcal/mol; ΔE = 41.9 ± 0.8 kcal/mol

CCC[C:1]1=N[C:2](=C=O)[CH:3](C)[CH2:4]1 → CCC[CH:1](N=[C:2]=C=O)/[CH:4]=[CH:3]\C (rearrangement): broken C2–C3, C4–H5; formed C1–H5; barrier 104.6 ± 0.8 kcal/mol; ΔE = 48.8 ± 0.8 kcal/mol

CC#CC1(SC)C[O:1][N:2]([CH3:3])C1 → CC#CC(C[OH:1])(C[N:2]=[CH2:3])SC (rearrangement): broken O1–N2, C3–H4; formed O1–H4; barrier 58.0 ± 0.8 kcal/mol; ΔE = -25.8 ± 0.8 kcal/mol

CC#CC1(SC)C[O:1][N:2](C)[CH2:3]1 → CC#CC(C[OH:1])(SC)/[CH:3]=[N:2]\C (rearrangement): broken O1–N2, C3–H4; formed O1–H4; barrier 62.8 ± 2.2 kcal/mol; ΔE = -22.0 ± 0.8 kcal/mol

C/C=[N:2]/C(=O)O[BH2:1] → C/C=[N+:2]1/C(=O)O[BH2-:1]1 (ring closure (ring of 4)): formed B1–N2; barrier 3.9 ± 0.5 kcal/mol; ΔE = -9.2 ± 0.5 kcal/mol

C/[CH:4]=N/[C:3](=O)[O:2][BH2:1] → C[CH2:4]N=[C:3]=O.[BH:1]=[O:2] (fragmentation): broken B1–H5, O2–C3; formed C4–H5; barrier 29.5 ± 0.5 kcal/mol; ΔE = -11.9 ± 0.5 kcal/mol

B[O:1][C:2](=O)/N=[CH:3]/C → B[O:1][CH:3](C)N=[C:2]=O ([1,3] shift of a group): broken O1–C2; formed O1–C3; barrier 40.5 ± 0.5 kcal/mol; ΔE = -7.6 ± 0.5 kcal/mol

NCC(C(Cl)N[NH2:3])=[C:1]=[O:2] → NCC1=[C:1]([OH:2])[NH:3]NC1Cl (rearrangement): broken N3–H4; formed C1–N3, O2–H4; barrier 37.3 ± 0.6 kcal/mol; ΔE = -10.5 ± 0.6 kcal/mol

NC[C:1](C(Cl)N[NH2:3])=[C:2]=O → NC[C@H:1]1[C@H](Cl)N[NH:3][C:2]1=O (rearrangement): broken N3–H4; formed C1–H4, C2–N3; barrier 49.5 ± 0.6 kcal/mol; ΔE = -30.4 ± 0.6 kcal/mol

NNC(Cl)[C:3](=C=[O:4])[CH2:2][NH2:1] → NNC(Cl)[C:3]#C[OH:4].[NH:1]=[CH2:2] (fragmentation): broken N1–H5, C2–C3; formed O4–H5; barrier 55.2 ± 0.7 kcal/mol; ΔE = 56.0 ± 0.6 kcal/mol

NC[C:1](C(Cl)[NH:3]N)=[C:2]=O → NC[C@@H:1]1[C@H](Cl)[N:3](N)[C:2]1=O (rearrangement): broken N3–H4; formed C1–H4, C2–N3; barrier 66.6 ± 0.6 kcal/mol; ΔE = -16.0 ± 0.6 kcal/mol

NCC(=C=O)[CH:1](N[NH2:3])[Cl:2] → NCC(=C=O)[C:1]N[NH2:3].[ClH:2] (loss of hydrogen chloride): broken C1–Cl2, C1–H4, N3–H5; formed Cl2–H5, N3–H4; barrier 66.8 ± 0.6 kcal/mol; ΔE = 41.5 ± 0.6 kcal/mol

NCC(=C=O)[CH:1](Cl)N[NH2:2] → NC/C([C-]=O)=[C:1](\Cl)N[NH3+:2] ([1,3] hydrogen shift): broken C1–H3; formed N2–H3; barrier 70.6 ± 0.6 kcal/mol; ΔE = 66.9 ± 0.7 kcal/mol